[R]CC(=O)ON=CC(C)C: calculated barriers for 8 substituents R (electronic energies, gas phase; products apart; lowest routes found; machine-learned potential, ±0.8 kcal/mol)

R = mercapto: CC(C)/C=N/OC(=O)CS → CC(C)C#N.O=C(O)CS

barrier relative to R = H, reaction energy (kcal/mol)
R = H, 0.0, -35.6
R = mercapto, -0.5, -35.0
R = chloro, -1.5, -35.2
R = hydroxy, -0.1, -35.1
R = difluoromethyl, -0.5, -35.0
R = allyl, 0.4, -35.6
R = trifluoromethoxy, -0.6, -35.3
R = dihydroxyboryl, -0.1, -35.3
(R = H: 34.8 kcal/mol)